Loss of hydrogen: 12 computed examples (gas phase, electronic energies; products apart; closed-shell steps only; ±0.5 kcal/mol)

reaction energy, barrier in kcal/mol
C[SiH](C)/C=C(\O)Br>>C[Si](C)=CC(=O)Br.[H][H]  30  37
[BH3-][N+]#CCC1CC1>>BN=C=CC1CC1.[H][H]  22  50
CCC/C=C(/C)S>>CC/C=C\C(C)=S.[H][H]  33  57
CCC/C(=C/N)COC>>CCC/C(C=N)=C\OC.[H][H]  29  60
[BH3-][N+]#CCC1CC1>>B/N=C1/C[C@@H]2C[C@H]12.[H][H]  19  63
NC/C([SiH3])=C/Cl>>Cl/C=C1/CN[SiH2]1.[H][H]  18  64
O[SiH2]C(O)O>>O=C[SiH](O)O.[H][H]  -11  66
OC#CPO>>O=PC#CO.[H][H]  25  70
CC1(C#[NH+])[BH2-]C1>>BCC(=C)C#N.[H][H]  14  74
CNC#CC=S>>CN=C=C=C=S.[H][H]  17  77
O[SiH2]C(O)O>>O=C(O)[SiH2]O.[H][H]  6  81
CCOCC(O)O>>CCOCC(=O)O.[H][H]  11  83